Lowest calculated barriers found (electronic energies, gas phase; relative to separate molecules; products apart, ions in contact; closed-shell steps only)

reaction, reaction energy, barrier (kcal/mol)
N[C@H]1SC(=O)C[Si@H]1CF>>[NH2+]=C[SiH](CF)CC([O-])=S,27.4 ± 0.6,35.0 ± 0.6
O=c1cnos1.[SiH3]N1CC1>>[SiH3]N1CCOC2=C[N-]O[S+]21,-8.3 ± 0.7,35.6 ± 0.7
O=c1cnos1.[SiH3]N1CC1>>C1=NOSC1O[SiH2]N1CC1,-33.6 ± 0.7,37.0 ± 0.8
CC(C)(N)C(C)(F)CCN>>C=C(CCN)C(C)(C)N.F,17.4 ± 0.7,55.6 ± 0.7
CC(C)(N)C(C)(F)CCN>>C.CC(=N)C(C)(F)CCN,12.1 ± 0.7,83.6 ± 2.1
CC(C)(N)C(C)(F)CCN>>CC(C)=N.CC(F)CCN,15.5 ± 0.7,100.6 ± 0.7
CC(C)(N)C(C)(F)CCN>>C=C(F)CCN.CC(C)N,24.9 ± 0.7,108.5 ± 0.7
CC(C)=C1COC1F>>C=O.CC(C)=C=CF,32.4 ± 0.6,56.4 ± 0.6
C=Cc1cccc[n+]1COC>>C=Cc1ccccn1.C=[O+]C,39.3 ± 0.8,41.4 ± 0.8
CBC1=NONCS1>>CBN1[C]SCNO1,11.2 ± 0.6,21.8 ± 0.6
CBC1=NONCS1>>C=N.CBC(=S)N=O,26.0 ± 2.1,36.0 ± 2.1
CBC1=NONCS1>>CBC(N=O)SC=N,-6.0 ± 0.6,56.0 ± 0.6
C[C@H](S)CC[C@H](C)Cl>>C/C=C/CC(C)S.Cl,19.6 ± 0.6,58.1 ± 0.6
C[C@H](S)CC[C@H](C)Cl>>C=CCCC(C)S.Cl,22.6 ± 0.6,58.2 ± 0.6
C[C@H](S)CC[C@H](C)Cl>>C[C@H]1CC[C@H](C)S1.Cl,1.4 ± 0.6,59.5 ± 0.6
C[C@H](S)CC[C@H](C)Cl>>C/C=C\CC(C)Cl.S,22.2 ± 0.6,68.5 ± 0.6
C[C@H](S)CC[C@H](C)Cl>>C/C=C/CC(C)Cl.S,21.0 ± 0.6,69.0 ± 0.6
C[C@H](S)CC[C@H](C)Cl>>C=CCCC(C)Cl.S,22.6 ± 0.6,70.3 ± 0.6
C[C@H](S)CC[C@H](C)Cl>>C[C@H](CCl)C[C@H](C)S,1.6 ± 0.6,76.4 ± 0.6
C[C@H](S)CC[C@H](C)Cl>>CC=S.CCC(C)Cl,22.6 ± 0.6,80.5 ± 0.6
CC1=CC(N)C1>>C=C(C)/C=C/N,-13.8 ± 0.4,25.2 ± 0.4
CC1=CC(N)C1>>C=C(C)/C=C\N,-11.7 ± 0.4,40.6 ± 0.4
CC1=CC(N)C1>>CC1=CC([NH3+])[CH-]1,66.7 ± 0.4,69.3 ± 0.4
CC1=CC(N)C1>>CC1(N)C=CC1,1.4 ± 0.4,76.8 ± 0.5
CC1=CC(N)C1>>CC(C)=CC=N,-15.3 ± 0.4,86.8 ± 0.4